Isomers by computed energy, kJ/mol (electronic energies, gas phase; best shapes found; ±2 kJ/mol)

CC1C=CC(N)=C1Br  0
C=CC(N)(Br)C#CC  152
CC#C[C@@]1(Br)N[C@H]1C  200
C=C=C1[C@@H](C)[C@]1(N)Br  217
C=C=C1[C@@H](C)[C@@]1(N)Br  217